Isomers by computed energy, kcal/mol (gas phase, no zero-point energy; best shapes found; ±0.6 kcal/mol)

CSC(=O)/C=C(/C)F  0
COC(=S)/C=C(/C)F  13
C=C(F)/C=C(\O)SC  17

---

FC1=NCCC=C1Cl  0
FC1=NC=CCC1Cl  1
FC1=C(Cl)CCC=N1  4
FC1=N[C@@H]2C[C@@H]2[C@@H]1Cl  11
FC1=NC[C@@H]2C[C@]12Cl  11
C=C/N=C(/F)C(=C)Cl  22

---

O=C=NN=S  0
N#COS#N  3
O=C1N=[N+]1[S-]  20

---

O=C1CC[SiH](P)O1  0
O=C1CC[SiH2]PO1  29
C1CC2(O[SiH2]1)OP2  33
OC12CC[SiH2]P1O2  46
OC1=CC[SiH2]PO1  48
O=CCC[SiH2]P=O  51
O=CCC[SiH]=[PH]=O  67

---

CNS/C(C=C(C)C)=C/C=N  0
C=C(C)/C=C(\C=C/N)SNC  3
C=C(C)/C=C(\CC=N)SNC  6

---

C/C=C(\C(=O)Cl)C(=O)OCl  0
O=C(Cl)C1(C(=O)OCl)CC1  5
O=C(OCl)C1=C(Cl)OCC1  7
O=C=C1CCOC1(Cl)OCl  25